[1,3] hydrogen shift, calculated barrier and reaction energy (gas phase, no zero-point energy; closed-shell steps only; ±0.6 kcal/mol)

barrier, reaction energy in kcal/mol
- CC(=S)CC1=NC1F → C=C(S)CC1=NC1F: 62, 4
- CCC(=O)C(CC)OC → CC/C(O)=C(/CC)OC: 72, 13
- CC(=O)c1nnc[nH]1 → C=C(O)c1nnc[nH]1: 71, 11
- CC(F)(S)C(=S)CN → CC(F)(S)/C(S)=C\N: 59, -4
- CNC(F)=C=C=C=O → C/N=C(\F)C=C=C=O: 43, -23
- NC1CC(=C=O)C=NN1 → [NH3+]C1CC(=C=O)C=N[N-]1: 56, 53
- COP(S)C1(C(C)=S)CS1 → C[OH+]P([S-])C1(C(C)=S)CS1: 36, 21
- CCC(F)(NN)C(C)=S → C=C(S)C(F)(CC)NN: 59, 2
- CC1=NN(C)CCC1 → C=C1CCCN(C)N1: 70, 15
- N#CC(N)=O → N#CC(=N)O: 49, 12